Loss of propene: 4 computed examples (gas phase, electronic energies; products apart; closed-shell steps only; ±0.6 kcal/mol)

barrier, reaction energy in kcal/mol
C=CCC(C)(O)ONS>>C=CC.CC(=O)ONS  43.4  -0.3
C=CCN(C)C#COCO>>C=CC.C=NC#COCO  52.0  +13.8
C#CC(C)(C#N)CC=C>>C#CC(=C)C#N.C=CC  54.5  +22.2
C=CCC(C)(NC)OC>>C=C(NC)OC.C=CC  65.6  +19.9